Loss of hydrogen fluoride: 10 computed examples (gas phase, electronic energies; products apart; closed-shell steps only; ±0.02 eV)

reaction energy in eV
NC(=S)[C@@H]1CC[C@@H]2C[C@@]21F>>F.NC(=S)[C@@H]1CC[C@@H]2C=C12  2.34
CC(N)(F)C(O)(Cl)Cl>>CC(=N)C(O)(Cl)Cl.F  0.73
CCC(N)(F)/C=C/N>>CC/C(N)=C\[C]N.F  1.82
O=C1CC(F)CO1>>F.O=C1C=CCO1  0.43
C=CNC(F)C1=C(C)CS1>>C=C/N=C/C1=C(C)CS1.F  0.44
C[C@@](O)(F)[C@@H]1CS1>>CC(=O)C1CS1.F  0.41
FC1(C2CC2)CN1>>C1N=C1C1CC1.F  0.83
C=C[C@@H](C)[C@](C)(F)Br>>C=C/C(C)=C(/C)Br.F  0.50
CC(F)CCN(C)C>>C/C=C/CN(C)C.F  0.65
CNC1(F)CC=N1>>C/N=C1\CC=N1.F  0.61